Calculated reactions, lowest barriers found (gas phase, electronic energies; reactants and products apart)

COCC/C(O)=N/C(=S)S
- COCCC(=O)N=C(S)S: activation energy 0.33 ± 0.03 eV, ΔE 0.20 ± 0.03 eV
- COCCC(=O)NC(=S)S: activation energy 1.10 ± 0.03 eV, ΔE -0.44 ± 0.03 eV
- COCCC(=O)N=C=S.S: activation energy 1.44 ± 0.03 eV, ΔE 0.44 ± 0.03 eV

---

CCS/C(C)=C/SCC[SiH3]
- C=C[SiH3].CCSC(C)C=S: activation energy 2.07 ± 0.03 eV, ΔE 1.06 ± 0.03 eV
- C=C.CC(=S)CSCC[SiH3]: activation energy 2.12 ± 0.03 eV, ΔE 0.99 ± 0.03 eV
- C=C(C=S)SCC.CC[SiH3]: activation energy 2.71 ± 0.09 eV, ΔE 1.02 ± 0.03 eV
- CC[SH+]/C(C)=[C-]/SCC[SiH3]: activation energy 3.05 ± 0.03 eV, ΔE 2.99 ± 0.03 eV

---

CNC(C)(CBr)OC
- C/N=C(\C)CBr.CO: activation energy 2.29 ± 0.03 eV, ΔE 0.59 ± 0.02 eV
- C=C(CBr)NC.CO: activation energy 2.31 ± 0.02 eV, ΔE 0.65 ± 0.02 eV
- CN/C(C)=C/Br.CO: activation energy 2.39 ± 0.03 eV, ΔE 0.75 ± 0.02 eV
- C/N=C(/C)CBr.CO: activation energy 2.42 ± 0.02 eV, ΔE 0.64 ± 0.02 eV
- CN.CO/C(C)=C\Br: activation energy 2.94 ± 0.02 eV, ΔE 1.06 ± 0.02 eV
- CC(=N)CBr.COC: activation energy 4.07 ± 0.02 eV, ΔE 0.73 ± 0.02 eV
- C.C/N=C(\CBr)OC: activation energy 4.25 ± 0.03 eV, ΔE 0.35 ± 0.02 eV

---

NC1=NOCC1.O=Cc1cnc[nH]1
- N=C1CCON1C(O)c1cnc[nH]1: activation energy 1.37 ± 0.04 eV, ΔE -0.13 ± 0.04 eV
- N[C@]12CCON1[C@@H]1N=CNC1=CO2: activation energy 1.56 ± 0.04 eV, ΔE 0.82 ± 0.04 eV
- N=C1CCON1[C@H]1N=CN[C@@H]1C=O: activation energy 1.81 ± 0.04 eV, ΔE 0.50 ± 0.04 eV
- N=C1CCON1C1(C=O)CN=CN1: activation energy 1.99 ± 0.04 eV, ΔE 0.52 ± 0.04 eV
- N.O=Cc1cncn1C1=NOCC1: activation energy 2.35 ± 0.04 eV, ΔE 0.16 ± 0.04 eV